Easiest calculated reactions found for FC(F)CCl, by partner (electronic energies, gas phase; relative to separate molecules; products apart, ions in contact; closed-shell steps only)

barrier and reaction energy in kJ/mol
ozone → OOOC(F)(F)CCl   122 ± 9   -213 ± 2
hydroxyborane → OBC(Cl)C(F)F.[H][H]   192 ± 2   4 ± 2
1,3-butadiene → C/C=C\CC(Cl)C(F)F   214 ± 9   -100 ± 3
hydrazine → N[NH2+]CC(F)F.[Cl-]   228 ± 2   -53 ± 2
hydrogen chloride → F.FC(Cl)CCl   232 ± 2   5 ± 2
vinyl alcohol → Cl.O=CCCC(F)F   262 ± 2   -76 ± 2
hydroxylamine → F.NOC(F)CCl   268 ± 2   -25 ± 2
water → Cl.OCC(F)F   274 ± 2   18 ± 2
methanethiol → CSC(F)CCl.F   293 ± 2   -18 ± 2